Calculated reaction energies (gas phase, electronic energies; reactants and products apart; machine-learned potential, ±2 kJ/mol)

C/[CH:3]=[N:4]/C=N.C1OC[CH:2]1N=[S:1] → C[CH2:3][N:4](C=N)[S:1]N=[C:2]1COC1 (addition): broken C2–H5; formed S1–N4, H5–C3; energy change -155 kJ/mol

C/C=[N:3]/[CH:4]=[NH:5].C1OCC1[N:2]=[S:1] → C/C=[N:3]\[S:1][NH:2]C1COC1.[CH:4]#[N:5] (exchange): broken N3–C4, N5–H6; formed S1–N3, N2–H6; energy change -96 kJ/mol

CCP([C:2]#[CH:1])[C:3]#C[OH:4] → CCP1[C:2](=[CH2:1])[C:3]1=C=[O:4] (rearrangement): broken O4–H5; formed C1–H5, C2–C3; energy change -120 kJ/mol

C#C[P:1](C#[C:2]O)[CH2:3][CH3:4] → C#C[P:1]=C=[CH:2]O.[CH2:3]=[CH2:4] (loss of ethylene): broken P1–C3, C4–H5; formed C2–H5; energy change 88 kJ/mol

OC#C[P:2](C#[CH:1])[CH2:3][CH3:4] → OC#C[P:2]=C=[CH2:1].[CH2:3]=[CH2:4] (loss of ethylene): broken P2–C3, C4–H5; formed C1–H5; energy change 115 kJ/mol

C#CP(CC)[C:1]#C[OH:2] → C#CP(CC)[CH:1]=C=[O:2] (rearrangement): broken O2–H3; formed C1–H3; energy change -134 kJ/mol

C([O:2][F:1])=[C:3]1CC1.CP(Br)[CH:4]=[C:5]=O → CP(Br)[CH:4]([C:3]1(C=[O:2])CC1)[C:5](=O)[F:1] (two become one): broken F1–O2; formed F1–C5, C3–C4; energy change -562 kJ/mol